Computed reactions, easiest found (gas phase, electronic energies; relative to separate molecules; products apart, ions in contact; machine-learned potential)

reaction, barrier, reaction energy (kJ/mol)
CCCC(CC)(N=O)C(=O)S -> CCCC(CC)(N=O)C(O)=S | 128 ± 3 | 7 ± 3
CCCC(CC)(N=O)C(=O)S -> C=C.CCC/C(N=O)=C(/O)S | 260 ± 3 | 160 ± 3
CCCC(CC)(N=O)C(=O)S -> CCCC(CC)N=O.O=C=S | 292 ± 3 | -41 ± 3
C/C=[NH+]\[B-](F)(F)F -> CC(F)NB(F)F | 174 ± 2 | 60 ± 2
C/C=[NH+]\[B-](F)(F)F -> C/C=N\B(F)F.F | 190 ± 2 | 200 ± 2
C=CC(=S)C=C.N#CC(O)CF -> C=CC1=CCN=C(C(O)CF)S1 | 47 ± 4 | -129 ± 4
C=CC(=S)C=C.N#CC(O)CF -> C=CC1=CCC(C(O)CF)=NS1 | 92 ± 4 | -114 ± 4
C=CC(=S)C=C.N#CC(O)CF -> C=CC(S)(C=C)OC(C#N)CF | 164 ± 4 | -20 ± 4
C=CC(=S)C=C.N#CC(O)CF -> C=CC(S)(C=C)N=C=C(O)CF | 165 ± 4 | 68 ± 4
C=CC(=S)C=C.N#CC(O)CF -> C=C/C([S-])=C\C.N#CC(=[OH+])CF | 168 ± 4 | 126 ± 9
CC(N)N=C=NCO -> CC=N.N#CNCO | 114 ± 2 | 52 ± 2
CC(N)N=C=NCO -> C=O.CC(N)NC#N | 147 ± 2 | 45 ± 2
CC(N)N=C=NCO -> C=CN.N#CNCO | 147 ± 2 | 64 ± 2
CC(N)N=C=NCO -> CC=N.N=C=NCO | 155 ± 2 | 66 ± 2
CC(N)N=C=NCO -> C=O.CC(N)N=C=N | 236 ± 2 | 62 ± 2